Calculated start, saddle point and product (gas phase, no zero-point energy; from a machine-learned potential, ±2 kJ/mol)

COP(C)(=O)OCBr → C=O.COP(C)(=O)Br (loss of formaldehyde)

16
reactant, positions in Å
C 0.055 -2.082 -0.403
P -0.300 -0.345 -0.348
O -0.676 0.295 -1.606
O -1.332 -0.261 0.838
C -1.912 1.015 1.146
O 0.995 0.353 0.318
C 1.906 1.012 -0.503
Br 3.263 -0.210 -1.205
H 0.345 -2.443 0.580
H 0.870 -2.243 -1.107
H -0.831 -2.610 -0.747
H -2.275 1.491 0.238
H -1.172 1.645 1.634
H -2.736 0.822 1.824
H 1.424 1.449 -1.370
H 2.447 1.732 0.096

16
transition state, 236 kJ/mol above the reactant
C 0.067 -2.212 -0.610
P -0.069 -0.422 -0.465
O -0.537 0.284 -1.656
O -0.971 -0.454 0.830
C -1.689 0.701 1.286
O 0.799 1.204 0.431
C 1.560 1.729 -0.401
Br 2.595 -0.552 -0.806
H 0.605 -2.614 0.242
H 0.601 -2.427 -1.529
H -0.950 -2.603 -0.636
H -1.993 1.315 0.441
H -1.063 1.273 1.962
H -2.563 0.325 1.806
H 1.345 1.669 -1.465
H 2.335 2.406 -0.044

16
product, 75 kJ/mol relative to the reactant
C -0.146 -2.589 -1.150
P -0.003 -0.925 -0.540
O -0.366 0.156 -1.454
O -0.786 -1.003 0.817
C -1.002 0.204 1.581
O 0.650 2.944 0.786
C 0.999 2.954 -0.372
Br 2.108 -0.755 0.073
H 0.178 -3.296 -0.391
H 0.469 -2.686 -2.040
H -1.190 -2.763 -1.405
H -1.404 0.983 0.941
H -0.063 0.537 2.013
H -1.708 -0.061 2.358
H 0.585 2.248 -1.103
H 1.751 3.675 -0.727

Changing bonds at start, saddle and product (Å; atoms numbered as listed): P2–O6 1.62, 2.05, 4.14; C7–Br8 1.96, 2.54, 3.90; P2–Br8 3.67, 2.69, 2.20